Isomers, calculated energies in kcal/mol (electronic energies, gas phase; best shapes found; machine-learned potential, ±0.5 kcal/mol)

isomer,energy
O=C1CC(S)CO1,0.0
C=C(S)CC(=O)O,4.5
O=C1CC(CO)S1,11.5
CC(=O)OCC=S,13.8
COC(=O)CC=S,16.1
O=CCC(S)C=O,19.5
OC1=CC(S)CO1,22.1
O=C=CC(S)CO,30.7
O[C@@]12C[C@@H](CO1)S2,31.0
C=C(O)OCC=S,41.1